Reactions found by calculation (electronic energies, gas phase; products apart; from a machine-learned potential)

reactant: C=C1C(=O)[CH:1](Br)[C:2]1=S
product: C=C(/C([O-])=[CH:1]/Br)[C:2]#[S+]
bonds: broken C1–C2
barrier: 174 ± 9 kJ/mol
reaction energy: 168 ± 9 kJ/mol

reactant: C=C1C(=O)[CH:1](Br)C1=[S:2]
product: C=C1C(=O)[C:1](Br)=C1[SH:2]
bonds: broken C1–H3; formed S2–H3
barrier: 222 ± 2 kJ/mol
reaction energy: -14 ± 2 kJ/mol

reactant: C=[C:1]1C(=[S:3])C(Br)[C:2]1=O
product: C=[C:1]=C1C(Br)[C:2](=O)[S:3]1
bonds: broken C1–C2; formed C2–S3
barrier: 242 ± 9 kJ/mol
reaction energy: 3 ± 2 kJ/mol

reactant: C=[C:1]1C(=S)[CH:3](Br)[C:2]1=O
product: C=[CH:1]C(=S)[C:3](Br)=[C:2]=O
bonds: broken C1–C2, C3–H4; formed C1–H4
barrier: 286 ± 4 kJ/mol
reaction energy: -5 ± 2 kJ/mol

---

reactant: C[C@H:1]([Cl:2])[C@H:3](C)SCCN
product: C/[CH:1]=[C:3](\C)SCCN.[ClH:2]
bonds: broken C1–Cl2, C3–H4; formed Cl2–H4
barrier: 224 ± 3 kJ/mol
reaction energy: 75 ± 3 kJ/mol

reactant: C[C@H](SCCN)[C@H:2]([CH3:1])[Cl:3]
product: CC(SCCN)[CH:2]=[CH2:1].[ClH:3]
bonds: broken C1–H4, C2–Cl3; formed Cl3–H4
barrier: 251 ± 3 kJ/mol
reaction energy: 91 ± 3 kJ/mol

reactant: C[C@H:1]([Cl:2])[C@@H:3](SCCN)[CH3:4]
product: C[CH:1]([CH:3](SCCN)[Cl:2])[CH3:4]
bonds: broken C1–Cl2, C3–C4; formed C1–C4, Cl2–C3
barrier: 296 ± 3 kJ/mol
reaction energy: 2 ± 3 kJ/mol

reactant: C[C@H:1](Cl)[C@H:2](C)[S:3]CCN
product: C/[C:1](Cl)=[CH:2]\C.NCC[SH:3]
bonds: broken C1–H4, C2–S3; formed S3–H4
barrier: 311 ± 3 kJ/mol
reaction energy: 89 ± 3 kJ/mol

reactant: C[C@H](Cl)[C@H](C)S[CH2:1][CH2:2][NH2:3]
product: C[C@H](Cl)[C@H](C)S[CH3:1].[CH2:2]=[NH:3]
bonds: broken C1–C2, N3–H4; formed C1–H4
barrier: 454 ± 3 kJ/mol
reaction energy: 87 ± 3 kJ/mol

---

reactant: CSCC[N:1]1[CH2:2][O:3]1
product: CSCC[NH:1][CH:2]=[O:3]
bonds: broken N1–O3, C2–H4; formed N1–H4
barrier: 158 ± 9 kJ/mol
reaction energy: -283 ± 2 kJ/mol

reactant: CSC[CH2:1][N:2]1C[O:3]1
product: CSC/[CH:1]=[N:2]/C[OH:3]
bonds: broken C1–H4, N2–O3; formed O3–H4
barrier: 194 ± 9 kJ/mol
reaction energy: -193 ± 2 kJ/mol

reactant: CSC[CH2:1][N:2]1C[O:3]1
product: CSC/[CH:1]=[N:2]\C[OH:3]
bonds: broken C1–H4, N2–O3; formed O3–H4
barrier: 215 ± 2 kJ/mol
reaction energy: -176 ± 2 kJ/mol